Easiest reactions found, calculated (electronic energies, gas phase; products apart, ions in contact; closed-shell steps only)

C[C@H](S)[C@]1(N)CN(C)O1

| product | barrier (kcal/mol) | reaction energy (kcal/mol) |
|---|---|---|
| CC(S)C(=N)CN(C)O | 39.0 ± 0.7 | -6.0 ± 0.6 |
| C=NC.CC(S)C(N)=O | 42.1 ± 2.1 | -39.1 ± 0.6 |

C/C=C/OC(=S)CC

| product | barrier (kcal/mol) | reaction energy (kcal/mol) |
|---|---|---|
| C#CC.CCC(=O)S | 57.1 ± 0.6 | 22.8 ± 0.6 |
| CC=C=S.CCC=O | 64.3 ± 0.6 | 22.1 ± 0.6 |
| C/C=C/O.CC=C=S | 75.5 ± 0.6 | 30.8 ± 0.6 |

COB1C=C1C

| product | barrier (kcal/mol) | reaction energy (kcal/mol) |
|---|---|---|
| C=CC=BOC | 67.2 ± 0.5 | 13.3 ± 0.4 |
| C/C=C/B1CO1 | 72.3 ± 0.4 | -3.3 ± 0.4 |
| C=C(C)B1CO1 | 76.0 ± 0.4 | -1.5 ± 0.4 |

CCC(=C=O)/C(OC)=C(/C)N

| product | barrier (kcal/mol) | reaction energy (kcal/mol) |
|---|---|---|
| CC/C(C=O)=C(\OC)C(C)=N | 33.5 ± 0.8 | -4.3 ± 0.8 |

CC(C)OC(C)(C)C(C)(F)F

| product | barrier (kcal/mol) | reaction energy (kcal/mol) |
|---|---|---|
| C=C(F)C(C)(C)OC(C)C.F | 63.6 ± 0.8 | 24.7 ± 0.8 |
| C=CC.CC(C)(O)C(C)(F)F | 66.3 ± 0.8 | 16.1 ± 0.8 |
| C=C(C)C(C)(F)F.CC(C)O | 69.5 ± 0.8 | 17.3 ± 0.8 |
| CC(C)OC(C)(F)C(C)(C)F | 76.0 ± 0.8 | -2.1 ± 0.8 |

CN(C)C(C)(F)Cl

| product | barrier (kcal/mol) | reaction energy (kcal/mol) |
|---|---|---|
| C=C(F)N(C)C.Cl | 25.2 ± 0.5 | 22.0 ± 0.5 |
| C=C(Cl)N(C)C.F | 42.4 ± 0.5 | 20.6 ± 0.5 |
| C=C(F)[NH+](C)C.[Cl-] | 72.9 ± 0.5 | 40.1 ± 0.5 |
| C/N=C(/C)F.CCl | 73.5 ± 0.5 | 13.2 ± 0.5 |
| CN(Cl)C(C)(C)F | 87.4 ± 0.5 | 19.7 ± 0.5 |